Calculated reaction path (gas phase, no zero-point energy; ±0.7 kcal/mol)

C[C@@H](NC=N)[C@](C)(O)C=O → C[C@@H](/N=C/N)[C@](C)(O)C=O ([1,3] hydrogen shift)

Start (Å)
C -1.68 -0.45 0.52
C -0.34 -0.56 -0.18
N -0.17 0.45 -1.21
C -1.19 0.98 -1.95
N -0.98 1.45 -3.12
C 0.82 -0.47 0.83
C 2.19 -0.50 0.15
O 0.72 -1.57 1.71
C 0.71 0.81 1.63
O 0.63 0.80 2.84
H -1.69 -1.13 1.37
H -1.86 0.56 0.89
H -2.50 -0.72 -0.14
H -0.26 -1.57 -0.61
H 0.66 0.35 -1.77
H -2.16 1.00 -1.45
H -1.83 1.86 -3.49
H 2.36 0.39 -0.46
H 2.26 -1.39 -0.48
H 2.96 -0.55 0.91
H 0.69 -1.20 2.60
H 0.73 1.75 1.06

Saddle point (Å), 43.5 kcal/mol above the start
C -1.71 -0.55 0.61
C -0.37 -0.61 -0.12
N -0.26 0.39 -1.16
C -1.25 0.93 -1.84
N -0.74 1.34 -2.99
C 0.82 -0.48 0.86
C 2.15 -0.49 0.11
O 0.77 -1.57 1.75
C 0.71 0.81 1.63
O 0.65 0.82 2.84
H -1.70 -1.26 1.44
H -1.90 0.45 1.00
H -2.53 -0.82 -0.06
H -0.26 -1.61 -0.56
H 0.31 0.81 -2.33
H -2.29 1.02 -1.52
H -1.17 2.08 -3.52
H 2.25 0.37 -0.55
H 2.21 -1.40 -0.49
H 2.96 -0.50 0.83
H 0.73 -1.18 2.64
H 0.71 1.74 1.04

Product (Å), -2.9 kcal/mol from the start
C -1.71 -0.62 0.49
C -0.33 -0.69 -0.16
N -0.06 0.27 -1.22
C -1.02 0.91 -1.75
N -0.82 1.75 -2.82
C 0.80 -0.57 0.89
C 2.17 -0.79 0.26
O 0.60 -1.54 1.90
C 0.76 0.80 1.51
O 0.56 0.97 2.69
H -1.76 -1.34 1.30
H -1.90 0.38 0.90
H -2.49 -0.86 -0.22
H -0.20 -1.69 -0.58
H 0.13 1.99 -3.01
H -2.07 0.82 -1.45
H -1.49 2.48 -2.96
H 2.35 -0.07 -0.53
H 2.20 -1.79 -0.17
H 2.94 -0.72 1.02
H 0.47 -1.05 2.72
H 0.94 1.65 0.83

Bond lengths, start to saddle to product (Å; atoms in order): N3–H15 1.01, 1.36, 2.49; N5–H15 2.39, 1.35, 1.01


OCC1OCC1(O)O → O.O=C1COC1CO (loss of water)

Start (Å)
O -0.90 -1.15 -1.32
C 0.12 -1.59 -0.43
C 0.77 -0.38 0.19
O 1.39 0.47 -0.79
C 0.51 1.57 -0.48
C -0.14 0.79 0.66
O -1.51 0.58 0.66
O 0.20 1.33 1.90
H -1.22 -1.90 -1.83
H -0.30 -2.22 0.36
H 0.88 -2.16 -0.97
H 1.49 -0.71 0.95
H 1.05 2.47 -0.17
H -0.17 1.78 -1.31
H -1.72 0.04 -0.12
H -0.37 0.92 2.55

Saddle point (Å), 43.8 kcal/mol above the start
O -1.05 -1.51 -0.85
C 0.26 -1.64 -0.30
C 0.82 -0.28 0.03
O 1.12 0.55 -1.10
C 0.70 1.74 -0.39
C 0.00 0.87 0.66
O -1.53 0.77 0.28
O -0.19 1.09 1.93
H -1.37 -2.38 -1.10
H 0.23 -2.23 0.62
H 0.92 -2.12 -1.01
H 1.71 -0.43 0.65
H 1.55 2.27 0.03
H 0.08 2.39 -0.99
H -1.72 -0.13 -0.05
H -1.44 0.89 1.42

Product (Å), 4.1 kcal/mol from the start
O -0.83 -1.29 -0.50
C 0.48 -1.66 -0.12
C 1.28 -0.42 0.17
O 1.44 0.44 -0.98
C 0.75 1.56 -0.37
C 0.54 0.72 0.88
O -2.56 1.05 -0.17
O 0.02 0.86 1.94
H -1.26 -2.03 -0.93
H 0.46 -2.28 0.79
H 0.98 -2.22 -0.92
H 2.23 -0.68 0.62
H 1.40 2.43 -0.24
H -0.17 1.82 -0.89
H -2.05 0.24 -0.19
H -2.61 1.27 0.76

Changing bonds at start, saddle and product (Å; atoms numbered as listed): C6–O7 1.39, 1.58, 3.28; O8–H16 0.96, 1.36, 2.92; O7–H16 2.23, 1.15, 0.96


C=C(Cl)[Si]1(C)NCC1=C → C#C[Si]1(C)NCC1=C.Cl (loss of hydrogen chloride)

Start (Å)
C -2.66 -0.74 -0.59
C -1.39 -1.14 -0.71
Cl -1.06 -2.82 -1.09
Si 0.11 -0.05 -0.50
C 1.24 -0.34 -1.94
N -0.27 1.56 -0.05
C 0.30 1.51 1.31
C 0.79 0.06 1.23
C 1.44 -0.64 2.16
H -2.85 0.30 -0.34
H -3.50 -1.40 -0.73
H 0.76 -0.02 -2.87
H 2.17 0.21 -1.82
H 1.47 -1.40 -2.05
H -0.66 2.40 -0.44
H -0.46 1.65 2.09
H 1.10 2.23 1.46
H 1.74 -1.67 1.97
H 1.70 -0.23 3.12

Saddle point (Å), 57.7 kcal/mol above the start
C -2.97 -0.55 -0.79
C -1.78 -0.19 -0.71
Cl -0.40 -2.49 -0.46
Si 0.11 -0.04 -0.45
C 1.00 -0.19 -2.07
N 0.11 1.64 0.04
C 0.67 1.45 1.39
C 0.71 -0.07 1.32
C 1.06 -0.97 2.23
H -4.04 -0.56 -0.84
H -2.30 -1.55 -0.76
H 0.49 0.43 -2.81
H 2.00 0.23 -1.94
H 1.07 -1.21 -2.44
H 0.14 2.55 -0.40
H 0.01 1.82 2.19
H 1.66 1.90 1.52
H 1.02 -2.02 1.99
H 1.40 -0.69 3.22

Product (Å), 19.6 kcal/mol from the start
C -2.92 -0.47 -0.87
C -1.76 -0.13 -0.72
Cl -0.67 -3.44 -0.33
Si -0.00 0.39 -0.51
C 0.87 -0.15 -2.04
N 0.24 1.99 0.05
C 0.66 1.63 1.42
C 0.69 0.11 1.20
C 1.09 -0.84 2.03
H -3.94 -0.76 -1.00
H -1.43 -2.41 -0.44
H 0.46 0.35 -2.91
H 1.94 0.08 -1.97
H 0.75 -1.23 -2.19
H -0.10 2.91 -0.16
H -0.07 1.92 2.19
H 1.64 2.04 1.69
H 1.04 -1.89 1.74
H 1.48 -0.62 3.02

Bond lengths, start to saddle to product (Å; atoms in order): C1–H11 1.08, 1.21, 2.49; C2–Cl3 1.75, 2.70, 3.51; Cl3–H11 2.84, 2.14, 1.29